Calculated reactions, lowest barriers found (gas phase, no zero-point energy; reactants and products apart; machine-learned potential)

From C=C(C#CC=N)/N=N\S
1. C=C=C=C(S)C=N.N#N; energy change -223 ± 3 kJ/mol   barrier 100 ± 3 kJ/mol
2. C=CC#CC=N.N#[N+][S-]; energy change -95 ± 3 kJ/mol   barrier 150 ± 3 kJ/mol
3. C=C(C#CC=N)/N=[NH+]\[S-]; energy change 1 ± 3 kJ/mol   barrier 209 ± 3 kJ/mol
4. N=CC#CC1CSN=N1; energy change -97 ± 3 kJ/mol   barrier 275 ± 3 kJ/mol

---

From F[C@H]1[C@H]2O[C@@]12CCl
1. O=C(/C=C/F)CCl; energy change -241 ± 2 kJ/mol   barrier 82 ± 2 kJ/mol
2. O=C/C(=C/F)CCl; energy change -236 ± 2 kJ/mol   barrier 90 ± 2 kJ/mol

---

From CCN/N=C(/C)C(C)(O)O
1. CCN/N=C(/C)C(C)=O.O; energy change 20 ± 3 kJ/mol   barrier 195 ± 3 kJ/mol
2. C.CCN/N=C(/C)C(=O)O; energy change -24 ± 3 kJ/mol   barrier 331 ± 3 kJ/mol
3. C/C=N/NCC.CC(=O)O; energy change 4 ± 3 kJ/mol   barrier 358 ± 3 kJ/mol

---

From CCC(=O)SC(=S)C(=S)Br
1. CCC(=S)OC(=S)C(=S)Br; energy change 43 ± 3 kJ/mol   barrier 112 ± 3 kJ/mol
2. CCC(=S)OSC(Br)=C=S; energy change 106 ± 3 kJ/mol   barrier 142 ± 3 kJ/mol
3. CC=C=O.S=C(S)C(=S)Br; energy change 119 ± 3 kJ/mol   barrier 150 ± 3 kJ/mol
4. C/C=C1\OSC(Br)C(=S)S1; energy change 64 ± 3 kJ/mol   barrier 225 ± 9 kJ/mol

---

From CNN(Cl)B(N)C=N
1. C/N=N/B(N)C=N.Cl; energy change 7 ± 2 kJ/mol   barrier 57 ± 2 kJ/mol
2. C=N.N=CB(N)NCl; energy change 22 ± 2 kJ/mol   barrier 378 ± 2 kJ/mol

---

From BC(C)(N)CC.CCOC1SS1
1. CCOC1S[S+]1[BH2-]C(C)(N)CC; energy change -83 ± 4 kJ/mol   barrier 6 ± 4 kJ/mol

---

From CC[C@H]1O[C@]1(F)CC(O)=C=O
1. C/C=C/C(O)(F)CC(O)=C=O; energy change -56 ± 3 kJ/mol   barrier 219 ± 3 kJ/mol
2. C/C=C\C(O)(F)CC(O)=C=O; energy change -42 ± 3 kJ/mol   barrier 226 ± 3 kJ/mol
3. CCC(O)/C(F)=C/C(O)=C=O; energy change -14 ± 3 kJ/mol   barrier 284 ± 3 kJ/mol

---

From C[C@H](O)C[C@@H](F)C(N)=O
1. C[C@H]1C[C@@H](F)[C@@](N)(O)O1; energy change 31 ± 3 kJ/mol   barrier 184 ± 3 kJ/mol
2. C[C@H](O)C[C@@H](F)C(=N)O; energy change 64 ± 3 kJ/mol   barrier 226 ± 3 kJ/mol
3. C/C=C/C(F)C(N)=O.O; energy change 65 ± 3 kJ/mol   barrier 292 ± 3 kJ/mol
4. CC(O)C/C(F)=C(/N)O; energy change 111 ± 3 kJ/mol   barrier 301 ± 3 kJ/mol
5. CC(O)C/C(F)=C(/[NH3+])[O-]; energy change 193 ± 3 kJ/mol   barrier 364 ± 3 kJ/mol
6. CC(O)CCF.N=C=O; energy change 78 ± 3 kJ/mol   barrier 386 ± 3 kJ/mol
7. CC(F)C(N)=O.CC=O; energy change 58 ± 3 kJ/mol   barrier 387 ± 3 kJ/mol
8. CC(CCF)OC(N)=O; energy change -21 ± 3 kJ/mol   barrier 417 ± 3 kJ/mol